Computed reactant, transition state and product (electronic energies, gas phase; from a machine-learned potential, ±0.7 kcal/mol)

C=C(/C=C/[C@H](C)Br)[C@H](C)F → C[C@H](F)C1=C[C@H]([C@H](C)Br)C1 (ring closure (ring of 4))

22
reactant, positions in Å
C -0.004 0.845 2.346
C 0.230 -0.060 1.387
C -0.252 0.083 0.008
C -1.399 0.685 -0.324
C -1.884 0.866 -1.719
C -1.037 0.255 -2.812
Br -2.022 2.815 -2.036
C 1.077 -1.264 1.685
C 2.446 -1.213 1.043
F 0.425 -2.406 1.209
H 0.341 0.680 3.357
H -0.521 1.770 2.135
H 0.359 -0.361 -0.768
H -2.044 1.079 0.453
H -2.919 0.545 -1.806
H -0.029 0.663 -2.797
H -1.475 0.458 -3.785
H -0.985 -0.826 -2.672
H 1.168 -1.383 2.764
H 2.999 -2.118 1.281
H 2.998 -0.351 1.415
H 2.362 -1.133 -0.040

22
transition state, 42.9 kcal/mol above the reactant
C -0.171 0.885 1.416
C 0.354 -0.370 0.976
C -0.265 -0.597 -0.224
C -1.416 0.259 -0.177
C -1.973 0.960 -1.382
C -1.321 0.569 -2.688
Br -1.773 2.916 -1.148
C 1.290 -1.234 1.749
C 2.735 -1.052 1.341
F 0.957 -2.576 1.558
H -0.385 1.079 2.466
H 0.006 1.765 0.817
H 0.030 -1.241 -1.040
H -2.136 0.066 0.606
H -3.053 0.847 -1.432
H -0.249 0.760 -2.657
H -1.749 1.131 -3.514
H -1.480 -0.495 -2.870
H 1.165 -1.025 2.815
H 3.376 -1.712 1.921
H 3.042 -0.021 1.505
H 2.850 -1.285 0.283

22
product, 6.8 kcal/mol relative to the reactant
C -0.297 0.740 1.017
C 0.082 -0.719 0.872
C -1.003 -1.044 0.157
C -1.574 0.365 0.198
C -1.774 1.057 -1.135
C -0.626 0.946 -2.114
Br -2.138 2.956 -0.778
C 1.256 -1.476 1.370
C 2.563 -0.948 0.821
F 1.119 -2.810 0.994
H -0.501 1.082 2.031
H 0.363 1.456 0.529
H -1.356 -1.971 -0.271
H -2.486 0.459 0.788
H -2.697 0.706 -1.595
H 0.300 1.322 -1.685
H -0.841 1.515 -3.015
H -0.482 -0.100 -2.386
H 1.273 -1.460 2.463
H 3.393 -1.545 1.193
H 2.708 0.085 1.133
H 2.552 -0.989 -0.266

Bond lengths, start to saddle to product (Å; atoms in order): C1–C4 3.02, 2.12, 1.56